Computed reactions, easiest found (gas phase, electronic energies; products apart; closed-shell steps only)

**COc1ccc(C=C=O)cc1**
1. COC1=CC2C(=O)C=C2C=C1; Ea = 42.8 ± 0.4 kcal/mol   energy change +32.5 ± 0.4 kcal/mol


**O=C=Cc1cccs1**
1. O=C=C=C/C=C\C=S; Ea = 74.0 ± 0.6 kcal/mol   energy change +48.7 ± 0.7 kcal/mol
2. O=C1C=C2C=CC1S2; Ea = 86.7 ± 0.6 kcal/mol   energy change +72.6 ± 0.6 kcal/mol
3. OC#Cc1cccs1; Ea = 86.7 ± 0.6 kcal/mol   energy change +28.6 ± 0.6 kcal/mol
4. O=C1C=C=CC1C=S; Ea = 90.1 ± 0.6 kcal/mol   energy change +76.6 ± 0.6 kcal/mol
5. O=C=C=C1C=CCS1; Ea = 108.9 ± 0.6 kcal/mol   energy change +20.9 ± 0.6 kcal/mol


**NC=C=O**
1. [NH2+]=C=C[O-]; Ea = 42.9 ± 0.3 kcal/mol   energy change +24.6 ± 0.3 kcal/mol
2. C=N.[C-]#[O+]; Ea = 74.1 ± 0.3 kcal/mol   energy change -5.2 ± 0.3 kcal/mol


**CS(=O)C=C=O**
1. C[S+](O)C#C[O-]; Ea = 42.2 ± 0.4 kcal/mol   energy change +18.2 ± 0.4 kcal/mol
2. [CH2-][S+](O)C=C=O; Ea = 51.0 ± 0.4 kcal/mol   energy change +29.8 ± 0.4 kcal/mol
3. C=S(=O)=CC=O; Ea = 57.2 ± 0.5 kcal/mol   energy change +39.2 ± 0.4 kcal/mol
4. C=C=O.C=S=O; Ea = 61.2 ± 2.0 kcal/mol   energy change +14.0 ± 0.4 kcal/mol
5. [CH2-][S+]1CC(=O)O1; Ea = 61.5 ± 0.4 kcal/mol   energy change +1.1 ± 0.4 kcal/mol


**O=C=Cc1ccncc1**
1. O=C1C=C2C=CN=CC12; Ea = 44.7 ± 0.6 kcal/mol   energy change +36.8 ± 0.6 kcal/mol
2. O=C=Cc1c[c-][nH+]cc1; Ea = 88.0 ± 0.6 kcal/mol   energy change +42.3 ± 0.6 kcal/mol
3. O=C=C=C1C=CN=CC1; Ea = 89.0 ± 0.6 kcal/mol   energy change +41.7 ± 0.6 kcal/mol


**O=C=CS**
1. O=C1CS1; Ea = 44.6 ± 0.3 kcal/mol   energy change -1.3 ± 0.3 kcal/mol
2. [O-]C=C=[SH+]; Ea = 52.5 ± 0.3 kcal/mol   energy change +44.3 ± 0.3 kcal/mol
3. [OH+]=C=C[S-]; Ea = 61.7 ± 2.1 kcal/mol   energy change +49.9 ± 0.3 kcal/mol
4. O=CC=S; Ea = 63.2 ± 2.0 kcal/mol   energy change +1.6 ± 0.3 kcal/mol


**CS(=O)(=O)C=C=O**
1. CS(=O)(O)=C=C=O; Ea = 52.3 ± 0.5 kcal/mol   energy change +29.3 ± 0.5 kcal/mol
2. C=S(=O)(O)C=C=O; Ea = 64.7 ± 0.5 kcal/mol   energy change +48.4 ± 0.5 kcal/mol
3. CC(=O)C=S(=O)=O; Ea = 67.2 ± 0.5 kcal/mol   energy change +10.1 ± 0.5 kcal/mol
4. C=S1(=O)CC(=O)O1; Ea = 81.8 ± 0.5 kcal/mol   energy change +33.4 ± 0.5 kcal/mol
5. O=C1CS(=O)(=O)C1; Ea = 88.1 ± 0.5 kcal/mol   energy change +0.3 ± 0.5 kcal/mol
6. O=CC=S1(=O)CO1; Ea = 96.2 ± 0.5 kcal/mol   energy change +62.6 ± 0.5 kcal/mol


**O=C=CC(F)F**
1. O=C(F)/C=C/F; Ea = 42.2 ± 0.4 kcal/mol   energy change -12.1 ± 0.4 kcal/mol
2. F.O=C=C=CF; Ea = 68.5 ± 0.4 kcal/mol   energy change +29.7 ± 0.4 kcal/mol
3. O=CC=C(F)F; Ea = 69.9 ± 0.4 kcal/mol   energy change +2.6 ± 0.4 kcal/mol
4. OC#CC(F)F; Ea = 96.9 ± 0.5 kcal/mol   energy change +34.0 ± 0.4 kcal/mol


**CP(C)C=C=O**
1. C=P(C)=CC=O; Ea = 57.0 ± 0.5 kcal/mol   energy change +31.2 ± 0.5 kcal/mol
2. C#CO.C=PC; Ea = 67.3 ± 0.4 kcal/mol   energy change +68.6 ± 0.4 kcal/mol
3. C=C=O.C=PC; Ea = 72.9 ± 0.5 kcal/mol   energy change +35.0 ± 0.4 kcal/mol
4. C#COP(C)C; Ea = 76.2 ± 0.4 kcal/mol   energy change +28.1 ± 0.4 kcal/mol
5. CP(C)C#CO; Ea = 89.4 ± 0.4 kcal/mol   energy change +31.4 ± 0.4 kcal/mol


**O=C=C[N+](=O)[O-]**
1. O=C1C=[N+]([O-])O1; Ea = 9.4 ± 0.4 kcal/mol   energy change +2.1 ± 0.4 kcal/mol
2. O=C=C=[N+]([O-])O; Ea = 50.5 ± 0.5 kcal/mol   energy change +24.6 ± 0.5 kcal/mol


**O=C=CC(F)(F)F**
1. O=C(F)C=C(F)F; Ea = 49.2 ± 0.5 kcal/mol   energy change -2.2 ± 0.5 kcal/mol
2. F.O=C=C=C(F)F; Ea = 72.2 ± 0.5 kcal/mol   energy change +38.4 ± 0.5 kcal/mol
3. OC#CC(F)(F)F; Ea = 99.0 ± 0.5 kcal/mol   energy change +35.1 ± 0.5 kcal/mol


**C#CC=C=O**
1. C=C=C=C=O; Ea = 73.3 ± 0.3 kcal/mol   energy change +4.1 ± 0.2 kcal/mol
2. C#CC#CO; Ea = 87.6 ± 0.3 kcal/mol   energy change +27.9 ± 0.2 kcal/mol